Reactions found by calculation (gas phase, no zero-point energy; reactants and products apart; closed-shell steps only; from a machine-learned potential, ±0.7 kcal/mol)

reactant: CC[CH:1]1[CH2:2][NH:3][O:4][CH2:5]1
product: CC/[CH:1]=[CH:2]/[NH2:3].[O:4]=[CH2:5]
bonds: broken C1-C5, C2-H6, N3-O4; formed N3-H6
reaction energy: -7.1 kcal/mol
barrier: 66.0 kcal/mol

* * *

reactant: CC(O)[C:1]#C[C:2](=O)[O:3][NH2:4]
product: CC(O)[CH:1]=C=[C:2]=O.[O:3]=[NH:4]
bonds: broken C2-O3, N4-H5; formed C1-H5
reaction energy: 42.0 kcal/mol
barrier: 57.4 kcal/mol

reactant: CC([OH:1])[C:2]#CC(ON)=[O:3]
product: CC1[O:1][C:2]1=C=C(ON)[OH:3]
bonds: broken O1-H4; formed O1-C2, O3-H4
reaction energy: 40.1 kcal/mol
barrier: 60.5 kcal/mol

reactant: C[CH:1](O)C#CC(ON)=[O:2]
product: C[C:1](O)=C=C=C(ON)[OH:2]
bonds: broken C1-H3; formed O2-H3
reaction energy: 28.7 kcal/mol
barrier: 63.2 kcal/mol

reactant: NOC(=O)C#C[CH:2]([CH3:1])[OH:3]
product: NOC(=O)C#C[CH:2]=[CH2:1].[OH2:3]
bonds: broken C1-H4, C2-O3; formed O3-H4
reaction energy: 10.9 kcal/mol
barrier: 71.0 kcal/mol

reactant: C[CH:1]([OH:2])[C:3]#CC(=O)ON
product: C[CH:1]=[O:2].NOC(=O)C#[CH:3]
bonds: broken C1-C3, O2-H4; formed C3-H4
reaction energy: 16.3 kcal/mol
barrier: 75.3 kcal/mol

reactant: CC([OH:1])[C:2]#[C:3]C(=O)ON
product: CC1[O:1]/[C:2]1=[CH:3]/C(=O)ON
bonds: broken O1-H4; formed O1-C2, C3-H4
reaction energy: -5.5 kcal/mol
barrier: 80.1 kcal/mol

* * *

reactant: C=C/C(=C(\N)C(CF)=[CH2:2])[SH:1]
product: C=CC(/C(N)=C(/CF)[CH3:2])=[S:1]
bonds: broken S1-H3; formed C2-H3
reaction energy: -2.0 kcal/mol
barrier: 27.1 kcal/mol

reactant: C=C(CF)/[C:3](N)=C(/C=[CH2:1])[SH:2]
product: C=C(CF)[C:3]1(N)/C(=C/[CH3:1])[S:2]1
bonds: broken S2-H4; formed C1-H4, S2-C3
reaction energy: 3.8 kcal/mol
barrier: 38.0 kcal/mol

* * *

reactant: NOC1=C2OCC[N:1]2[C:2]1=O
product: NOC(C1=[N:1]CCO1)=[C:2]=O
bonds: broken N1-C2
reaction energy: -19.5 kcal/mol
barrier: 2.7 kcal/mol

reactant: NO[C:1]1=[C:2]2OCC[N:3]2[C:4]1=O
product: NO[C:1]#[C:2]OCC[N:3]=[C:4]=O
bonds: broken C1-C4, C2-N3
reaction energy: 18.1 kcal/mol
barrier: 63.9 kcal/mol

* * *

reactant: C1CO[C:2](N=[CH2:1])([O:3][CH3:4])CN1
product: C1CO/[C:2](=N/[CH3:1])CN1.[O:3]=[CH2:4]
bonds: broken C2-O3, C4-H5; formed C1-H5
reaction energy: 14.8 kcal/mol
barrier: 45.3 kcal/mol

reactant: CO[C:2]1(N=[CH2:1])OCC[NH:4][CH2:3]1
product: CO/[C:2](=N/[CH3:1])OCC[N:4]=[CH2:3]
bonds: broken C2-C3, N4-H5; formed C1-H5
reaction energy: 3.7 kcal/mol
barrier: 57.1 kcal/mol

reactant: C=N[C:1]1(OC)[CH2:2]NCC[O:3]1
product: C=N/[C:1](OC)=[CH:2]/NCC[OH:3]
bonds: broken C1-O3, C2-H4; formed O3-H4
reaction energy: 14.1 kcal/mol
barrier: 72.9 kcal/mol

reactant: C=NC1(OC)C[NH:1]C[CH2:2]O1
product: C=NC1(OC)C[NH2+:1]C[CH-:2]O1
bonds: broken C2-H3; formed N1-H3
reaction energy: 69.1 kcal/mol
barrier: 78.0 kcal/mol

reactant: C=NC1(OC)CN[CH2:1][CH2:2][O:3]1
product: C=NC(CN[CH:1]=[CH2:2])(OC)[OH:3]
bonds: broken C1-H4, C2-O3; formed O3-H4
reaction energy: 4.3 kcal/mol
barrier: 82.8 kcal/mol

reactant: COC1([N:2]=[CH2:1])C[NH:3]CCO1
product: COC12C[N:3](CCO1)[CH2:1][NH:2]2
bonds: broken N3-H4; formed C1-N3, N2-H4
reaction energy: -2.3 kcal/mol
barrier: 100.9 kcal/mol

* * *

reactant: COC(Cl)[OH:1].OC1C[C:2]1=[C:3]=S
product: CO[C@@H](Cl)[O:1][C@:2]1([CH:3]=S)C[C@H]1O
bonds: broken O1-H4; formed O1-C2, H4-C3
reaction energy: -21.3 kcal/mol
barrier: 62.9 kcal/mol